Calculated reactions, lowest barriers found (gas phase, electronic energies; products in contact; closed-shell steps only; machine-learned potential, ±0.03 eV)

**CS(=O)(=O)COP(=O)([O-])O**
- CS(=O)([O-])=COP(=O)(O)O: barrier 3.11 eV; energy change 1.56 eV

**O=P([O-])(O)OCc1ccco1**
- O=P1([O-])OCC2(CC=CO2)O1: barrier 1.80 eV; energy change 0.32 eV
- C=C1OC=CC1OP(=O)([O-])O: barrier 2.17 eV; energy change 0.60 eV  ([3,3] sigmatropic shift)
- O=P1(O)OC/C(=C\C=C/[O-])O1: barrier 2.33 eV; energy change 1.27 eV

**CC#CCOP(=O)([O-])O**
- CC1=[C-]COP(=O)(O)O1: barrier 1.16 eV; energy change 1.05 eV  (ring closure (ring of 6))
- C=C=C=C.O=P([O-])(O)O: barrier 2.53 eV; energy change 0.73 eV